Loss of formaldehyde: 10 computed examples (electronic energies, gas phase; products apart; closed-shell steps only; from a machine-learned potential)

reaction energy in kcal/mol
- COCNC(=S)NC(C)(C)C → C=O.CNC(=S)NC(C)(C)C: 13.0 ± 0.8
- C/N=C1\OCON1C → C=NC(=O)NC.C=O: -26.5 ± 0.6
- COC(C)=C=C(C)Cl → C=O.CC#CC(C)Cl: 15.3 ± 0.6
- CC(O)(C=S)CO → C/C(O)=C/S.C=O: 16.8 ± 0.5
- N#Cc1ccc(NC(=S)NCO)cc1 → C=O.N#Cc1ccc(NC(=N)S)cc1: 32.5 ± 1.0
- CSN(C=O)CO → C=O.CSNC=O: 20.9 ± 0.5
- CNC(Cl)=C=COCO → C=O.CN/C(Cl)=C\C=O: -18.8 ± 0.6
- OCCC1C=CC=CC=C1 → C=O.CC1C=CC=CC=C1: 17.7 ± 0.4
- CCC(OC)P(C)OC → C=O.CCC(OC)PC: 30.4 ± 0.6
- CCC(Cl)(CO)NNP → C=O.CCC(Cl)NNP: 20.1 ± 0.6